Easiest reactions found, calculated (gas phase, electronic energies; reactants and products apart; closed-shell steps only; machine-learned potential)

From O=C[SiH]1CC1
* CC[Si]1=CO1, Ea = 25.9 ± 0.3 kcal/mol, energy change 9.5 ± 0.3 kcal/mol
* C=C/[SiH]=C\O, Ea = 48.6 ± 0.3 kcal/mol, energy change 16.6 ± 0.4 kcal/mol
* CC[SiH]=C=O, Ea = 49.8 ± 0.4 kcal/mol, energy change -7.8 ± 0.3 kcal/mol
* OC=[Si]1CC1, Ea = 53.1 ± 0.3 kcal/mol, energy change 27.6 ± 0.4 kcal/mol
* O=C=[Si]1CC1.[H][H], Ea = 63.8 ± 0.5 kcal/mol, energy change 23.7 ± 0.3 kcal/mol
From C=CCC(C)(C)COC
* C=CC.COC=C(C)C, Ea = 58.4 ± 2.0 kcal/mol, energy change 20.6 ± 0.4 kcal/mol
* C=C(C)COC.C=CC, Ea = 61.4 ± 0.4 kcal/mol, energy change 24.0 ± 0.4 kcal/mol
* COCC1(C)CCCC1, Ea = 106.1 ± 0.4 kcal/mol, energy change -14.8 ± 0.4 kcal/mol
From Cc1ocnc1C#N.O=c1[nH]c(P)cs1
* Cc1ocnc1C(=N)C1SC(=O)NC1=P, Ea = 30.3 ± 1.1 kcal/mol, energy change -11.5 ± 1.1 kcal/mol
* C[C@@]12OC=NC1=C=N[C@H]1SC(=O)N[C@]12P, Ea = 54.8 ± 1.1 kcal/mol, energy change 40.7 ± 1.1 kcal/mol
From O=C1[C@@H]2CC[C@@H]2[C@]1(O)F
* F.O=C1C(=O)[C@@H]2CC[C@H]12, Ea = 47.0 ± 0.6 kcal/mol, energy change 10.6 ± 0.6 kcal/mol
* O=C(F)C1CCC1.[C-]#[O+], Ea = 76.5 ± 0.6 kcal/mol, energy change -21.8 ± 0.6 kcal/mol
From O=C(CO)C(O)CCl
* O[C@@H](CCl)[C@]1(O)CO1, Ea = 61.3 ± 0.6 kcal/mol, energy change 18.4 ± 0.6 kcal/mol
* C=C(O)C(=O)CO.Cl, Ea = 61.9 ± 0.6 kcal/mol, energy change 9.7 ± 0.6 kcal/mol
* O.O=C(/C=C/Cl)CO, Ea = 72.4 ± 0.6 kcal/mol, energy change 12.5 ± 0.6 kcal/mol
* O/C=C(/O)C(O)CCl, Ea = 74.0 ± 0.6 kcal/mol, energy change 10.3 ± 0.6 kcal/mol
* OC/C(O)=C(\O)CCl, Ea = 74.2 ± 0.6 kcal/mol, energy change 9.6 ± 0.6 kcal/mol
* C=O.O=CC(O)CCl, Ea = 106.1 ± 0.6 kcal/mol, energy change 25.2 ± 0.6 kcal/mol
From OC1=CNCCC1
* C=C.C=C(O)C=N, Ea = 60.0 ± 0.5 kcal/mol, energy change 28.4 ± 0.5 kcal/mol
* O=C1CCCNC1, Ea = 62.7 ± 0.5 kcal/mol, energy change -8.0 ± 0.5 kcal/mol
* C1=CCCNC=1.O, Ea = 91.1 ± 0.5 kcal/mol, energy change 52.1 ± 0.5 kcal/mol
* CCCNC=C=O, Ea = 93.7 ± 0.5 kcal/mol, energy change 19.6 ± 0.5 kcal/mol
* C=N/C=C(/O)CC, Ea = 108.1 ± 0.5 kcal/mol, energy change 11.8 ± 0.5 kcal/mol
From C=C(C)C(F)/C(C)=C/C
* C=C[C@@]1(C)[C@H](F)C1(C)C, Ea = 59.3 ± 0.6 kcal/mol, energy change 11.9 ± 0.6 kcal/mol
* C=C/C(C)=C\C(=C)C.F, Ea = 69.0 ± 0.7 kcal/mol, energy change 11.2 ± 0.6 kcal/mol
* C=C1[C@@H](C)C[C@H](C)[C@H]1F, Ea = 69.8 ± 2.1 kcal/mol, energy change -13.6 ± 0.6 kcal/mol
* CC#CC.CC(C)=CF, Ea = 70.9 ± 0.6 kcal/mol, energy change 33.4 ± 0.6 kcal/mol
* CC1=C(C)[C@@H](F)[C@H](C)C1, Ea = 105.8 ± 0.7 kcal/mol, energy change -20.8 ± 0.6 kcal/mol
From N#CCC(N)O.OC1CC1=S
* N=C(C[C@@H](N)O)SC1=C[C@@H]1O, Ea = 34.9 ± 0.8 kcal/mol, energy change -0.8 ± 0.8 kcal/mol
From C/C=C(\C)N(C)SC1=CC1
* C/N=C(\C)[C@@H](C)[C@H]1CC1=S, Ea = 25.0 ± 0.7 kcal/mol, energy change -31.3 ± 0.7 kcal/mol
* C=N/C(C)=C/C.S=C1CC1, Ea = 38.7 ± 0.8 kcal/mol, energy change -4.7 ± 0.7 kcal/mol
From N/C(C=O)=C/S.N1C2NP12
* N/C(=C/S)[C@@H](O)N1[C@@H]2NP21, Ea = 28.9 ± 0.7 kcal/mol, energy change -6.8 ± 0.7 kcal/mol
From NC(=C\Br)/C(F)=C(\Cl)OCl
* NC1=C(F)[C@@](Cl)(OCl)[C@@H]1Br, Ea = 34.9 ± 0.7 kcal/mol, energy change -3.0 ± 0.7 kcal/mol
From O=C(O)CC(O)C(=O)CO
* C=C(O)O.O=CC(=O)CO, Ea = 46.9 ± 0.4 kcal/mol, energy change 47.0 ± 0.4 kcal/mol
* O=C1C[C@@H](O)[C@](O)(CO)O1, Ea = 48.0 ± 0.4 kcal/mol, energy change -1.0 ± 0.4 kcal/mol
* O=C1C[C@@H](O)[C@@](O)(CO)O1, Ea = 51.8 ± 0.4 kcal/mol, energy change -1.9 ± 0.4 kcal/mol
* O/C=C1/OC(O)(O)CC1O, Ea = 58.3 ± 0.4 kcal/mol, energy change 19.8 ± 0.4 kcal/mol
* OCC1=C(O)CC(O)(O)O1, Ea = 58.8 ± 0.4 kcal/mol, energy change 22.9 ± 0.4 kcal/mol
* O.O=C=CC(O)C(=O)CO, Ea = 81.8 ± 0.4 kcal/mol, energy change 39.1 ± 0.4 kcal/mol
* CC(O)C(=O)CO.O=C=O, Ea = 86.0 ± 0.4 kcal/mol, energy change -5.4 ± 0.4 kcal/mol
* O=CCC(=O)O.O=CCO, Ea = 104.8 ± 0.4 kcal/mol, energy change 23.2 ± 0.4 kcal/mol
* C=O.O=CC(O)CC(=O)O, Ea = 106.8 ± 0.4 kcal/mol, energy change 25.9 ± 0.4 kcal/mol